Calculated reactions, lowest barriers found (electronic energies, gas phase; reactants and products apart; closed-shell steps only; ±0.6 kcal/mol)

From FC(F)=S.OC(O)Br
→ OC(Br)OC(F)(F)S: activation energy 31.9 kcal/mol, reaction energy -12.8 kcal/mol
→ F.OC(Br)OC(F)=S: activation energy 47.9 kcal/mol, reaction energy -7.3 kcal/mol
→ OC(O)(Br)C(F)(F)S: activation energy 69.5 kcal/mol, reaction energy -17.1 kcal/mol
From NCN(C=O)Cc1ccc(N)cc1
→ C=N.Nc1ccc(CNC=O)cc1: activation energy 77.3 kcal/mol, reaction energy +21.7 kcal/mol
→ N=C1C=CC(CN(C=O)CN)=CC1: activation energy 81.2 kcal/mol, reaction energy +27.1 kcal/mol
From C=C(C#CC)C1(N)CO1
→ C=C(C#CC)C(=N)CO: activation energy 28.1 kcal/mol, reaction energy -17.3 kcal/mol
→ CC#C/C(C)=C(\N)C=O: activation energy 52.2 kcal/mol, reaction energy -29.1 kcal/mol
→ C=C=C=C(C)CC(N)=O: activation energy 57.1 kcal/mol, reaction energy -30.0 kcal/mol
→ C=C=C=CC.N=C1CO1: activation energy 71.1 kcal/mol, reaction energy +37.6 kcal/mol
From C=Cn1ccc(=O)cc1
→ C#C.O=C1C=CN=CC1: activation energy 85.9 kcal/mol, reaction energy +53.3 kcal/mol
→ C#C.O=c1cc[nH]cc1: activation energy 91.7 kcal/mol, reaction energy +36.0 kcal/mol
→ C#C.C=C/N=C/C=C=O: activation energy 99.2 kcal/mol, reaction energy +75.0 kcal/mol
→ C=C[N+]1=CCC([O-])=C=C1: activation energy 106.9 kcal/mol, reaction energy +77.8 kcal/mol
→ O=C1C=CN2C=CC1C2: activation energy 138.8 kcal/mol, reaction energy +19.9 kcal/mol